Calculated reaction path (gas phase, electronic energies; ±0.5 kcal/mol)

C=C([O-])N(C)C → [CH2-]N(C)C(C)=O ([1,4] hydrogen shift)

14
reactant, positions in Å
C 0.388 -1.483 1.381
C -0.506 -1.036 0.421
O -1.400 -1.716 -0.156
N -0.446 0.363 0.026
C 0.678 1.142 0.473
C -0.714 0.568 -1.377
H 0.293 -2.504 1.719
H 1.163 -0.871 1.812
H 1.641 0.776 0.078
H 0.547 2.177 0.144
H 0.733 1.134 1.559
H -0.973 1.615 -1.559
H 0.157 0.320 -2.010
H -1.539 -0.078 -1.662

14
transition state, 34.2 kcal/mol above the reactant
C -0.088 -1.474 1.246
C -0.070 -1.110 -0.184
O 0.032 -1.873 -1.163
N -0.079 0.260 -0.332
C 0.114 1.061 0.864
C 0.039 0.837 -1.642
H 0.283 -2.488 1.395
H -1.074 -1.358 1.701
H 0.843 1.857 0.654
H -0.824 1.528 1.199
H 0.362 -0.213 1.579
H -0.756 1.567 -1.819
H 0.997 1.362 -1.746
H -0.015 0.043 -2.383

14
product, +17.8 kcal/mol relative to the reactant
C -0.055 -1.519 1.301
C -0.068 -0.999 -0.118
O -0.198 -1.804 -1.061
N 0.058 0.329 -0.281
C 0.095 1.298 0.831
C 0.040 0.827 -1.643
H 0.299 -2.548 1.268
H -1.072 -1.510 1.699
H 0.882 2.026 0.575
H -0.857 1.860 0.799
H 0.540 -0.876 1.943
H -0.877 1.401 -1.815
H 0.881 1.510 -1.776
H 0.097 0.007 -2.354

Bond lengths, start to saddle to product (Å; atoms in order): C5-H11 1.09, 1.48, 2.48; C1-H11 2.65, 1.38, 1.09


CCC#CC/N=C\CO → CC=C=C1CN1CCO

20
reactant, positions in Å
C -0.276 -2.980 0.905
C 1.034 -2.195 0.925
C 0.813 -0.751 0.995
C 0.585 0.433 1.062
C 0.321 1.871 1.128
N 0.787 2.615 -0.050
C 0.242 2.353 -1.167
C -0.829 1.338 -1.476
O -1.507 1.648 -2.679
H -0.863 -2.772 1.797
H -0.079 -4.050 0.861
H -0.874 -2.705 0.038
H 1.642 -2.503 1.776
H 1.617 -2.422 0.031
H -0.750 2.038 1.273
H 0.828 2.287 1.996
H 0.583 2.932 -2.024
H -0.387 0.339 -1.502
H -1.585 1.328 -0.692
H -0.911 1.495 -3.415

20
transition state, 61.2 kcal/mol above the reactant
C 0.010 -2.469 0.458
C 0.900 -1.387 1.008
C 0.401 -0.337 1.744
C 0.030 0.836 1.878
C -0.173 2.058 1.060
N 0.862 1.743 0.111
C 0.665 0.746 -0.795
C -0.726 0.409 -1.307
O -1.370 1.513 -1.927
H -0.093 -3.276 1.186
H 0.438 -2.895 -0.448
H -0.984 -2.088 0.239
H 1.936 -1.669 1.178
H 1.004 -0.318 -0.215
H -1.190 2.092 0.664
H 0.059 2.982 1.579
H 1.424 0.797 -1.579
H -0.658 -0.442 -1.993
H -1.374 0.119 -0.481
H -0.770 1.882 -2.578

20
product, +22.8 kcal/mol relative to the reactant
C -0.197 -2.863 1.590
C 0.729 -1.729 1.927
C 0.669 -0.535 1.387
C 0.627 0.653 0.883
C 0.047 1.984 0.750
N 1.092 1.456 -0.173
C 0.752 1.066 -1.542
C -0.677 0.631 -1.819
O -1.606 1.706 -1.838
H -0.756 -3.174 2.473
H 0.365 -3.729 1.240
H -0.905 -2.571 0.818
H 1.493 -1.922 2.674
H 1.423 0.245 -1.799
H -0.967 2.053 0.382
H 0.390 2.788 1.385
H 1.007 1.907 -2.192
H -0.698 0.087 -2.768
H -1.023 -0.050 -1.041
H -1.371 2.292 -2.559

Changing bonds at start, saddle and product (Å; atoms numbered as listed): C2-H14 1.09, 1.63, 4.27; C4-N6 2.46, 2.15, 1.41; C7-H14 5.11, 1.26, 1.09